Easiest reactions found, calculated (gas phase, electronic energies; products apart; closed-shell steps only)

From NCC(F)C(=C=C=O)C(=O)Cl
→ C=N.O=C=C/C(=C/F)C(=O)Cl: ΔE = +0.49 ± 0.03 eV   barrier 1.79 ± 0.03 eV
→ O=C1C=C(C(=O)Cl)C(F)CN1: ΔE = -2.24 ± 0.03 eV   barrier 2.35 ± 0.03 eV
→ O=C=C=C1[C@H](F)CN[C@]1(O)Cl: ΔE = +0.12 ± 0.03 eV   barrier 2.52 ± 0.04 eV
→ O=C=C[C@]1(C(=O)Cl)NC[C@H]1F: ΔE = -0.11 ± 0.03 eV   barrier 3.95 ± 0.03 eV

From C=C[C@H](CNOC)[C@@](C)(F)Cl
→ C=C/C(CNOC)=C(\C)F.Cl: ΔE = +0.69 ± 0.03 eV   barrier 2.34 ± 0.03 eV
→ C=C[C@H](CNCO)[C@@](C)(F)Cl: ΔE = -1.60 ± 0.03 eV   barrier 3.86 ± 0.09 eV

From C=C=NC(SN)C(=C)C
→ C/C(=C\SN)CCC#N: ΔE = -1.34 ± 0.03 eV   barrier 1.06 ± 0.03 eV
→ C=C/N=C/C(=C)C.N=S: ΔE = +1.17 ± 0.09 eV   barrier 2.04 ± 0.03 eV
→ C#C/N=C\C(=C)C.NS: ΔE = +1.46 ± 0.03 eV   barrier 2.64 ± 0.03 eV
→ C=C/N=C\SN.C=C=C: ΔE = +1.24 ± 0.03 eV   barrier 2.93 ± 0.03 eV

From OCC1CCSN1O
→ O.OCC1=NSCC1: ΔE = -1.31 ± 0.02 eV   barrier 1.98 ± 0.02 eV
→ O=NC(CO)CCS: ΔE = +0.60 ± 0.02 eV   barrier 2.39 ± 0.02 eV
→ C=CC(CO)N(O)S: ΔE = +1.09 ± 0.02 eV   barrier 3.69 ± 0.03 eV

From OC1=NSCN1
→ O=C1NCSN1: ΔE = -0.36 ± 0.02 eV   barrier 1.82 ± 0.02 eV
→ NCSN=C=O: ΔE = +0.19 ± 0.02 eV   barrier 2.08 ± 0.02 eV
→ OC1=N[SH+]C[N-]1: ΔE = +1.28 ± 0.02 eV   barrier 2.35 ± 0.02 eV
→ C=[NH+]/C(O)=N\[S-]: ΔE = +1.74 ± 0.09 eV   barrier 2.56 ± 0.09 eV
→ [OH2+]C1=NSC[N-]1: ΔE = +2.84 ± 0.02 eV   barrier 3.16 ± 0.02 eV
→ Oc1ns[c-][nH+]1.[H][H]: ΔE = +1.66 ± 0.02 eV   barrier 3.35 ± 0.02 eV
→ C/N=C(/O)N=S: ΔE = +1.66 ± 0.09 eV   barrier 4.04 ± 0.02 eV

From O=C1NC2=C1SC2
→ N=C1CSC1=C=O: ΔE = -1.49 ± 0.02 eV   barrier 0.41 ± 0.02 eV
→ C=C1NC(=O)C1=S: ΔE = -1.91 ± 0.02 eV   barrier 0.98 ± 0.09 eV

From C=CC1=C(NC)C(C)NC1
→ C/C=C1/CNC(C)/C1=N\C: ΔE = -0.03 ± 0.03 eV   barrier 1.31 ± 0.03 eV
→ CC/C=C1/CNC(C)C1=N: ΔE = -0.32 ± 0.03 eV   barrier 2.81 ± 0.03 eV
→ C.C=Cc1c[nH]cc1NC: ΔE = -0.05 ± 0.03 eV   barrier 3.20 ± 0.03 eV

From C=C(C)C(N)(CC)SC=O
→ C=C(C)C(=N)CC.OC=S: ΔE = +0.70 ± 0.03 eV   barrier 0.60 ± 0.03 eV
→ C=C1C[C@H](O)S[C@@]1(N)CC: ΔE = -0.22 ± 0.03 eV   barrier 1.98 ± 0.03 eV
→ C=C1C[C@H](O)S[C@]1(N)CC: ΔE = -0.19 ± 0.03 eV   barrier 2.03 ± 0.03 eV